Calculated reactions, lowest barriers found (gas phase, electronic energies; reactants and products apart; closed-shell steps only; machine-learned potential)

{
  "reactant": "CC1=C[SiH2]OC1(C=O)CBr",
  "reactions_kcal_mol": [
    {
      "product": "C=O.Cc1c[siH]oc1CBr",
      "barrier": 59.4,
      "reaction_energy": 46.4,
      "error": 0.7,
      "type": "loss of formaldehyde"
    },
    {
      "product": "C=C1[C@H]2[SiH2]O[C@]1(CBr)[C@H]2O",
      "barrier": 61.7,
      "reaction_energy": 31.5,
      "error": 0.7
    },
    {
      "product": "C=C=C[SiH2]O/C(=C/O)CBr",
      "barrier": 66.8,
      "reaction_energy": 40.4,
      "error": 0.7
    },
    {
      "product": "C[C@]12C=[SiH]O[C@@]1(CBr)CO2",
      "barrier": 70.8,
      "reaction_energy": 43.5,
      "error": 0.7
    },
    {
      "product": "C=C1[C@H]2OC[C@]1(CBr)O[SiH2]2",
      "barrier": 80.2,
      "reaction_energy": 22.1,
      "error": 2.1
    }
  ]
}

{
  "reactant": "C=C1CC(O)N1.CCC(S)CS",
  "reactions_kcal_mol": [
    {
      "product": "CC[C@H](S)CS[C@@]1(C)C[C@H](O)N1",
      "barrier": 25.8,
      "reaction_energy": -19.9,
      "error": 0.8,
      "type": "addition"
    },
    {
      "product": "CC[C@H](S)CSC[C@@H]1C[C@H](O)N1",
      "barrier": 64.8,
      "reaction_energy": -18.6,
      "error": 2.2,
      "type": "addition"
    }
  ]
}

{
  "reactant": "CO/C=N\\C(=O)C#N",
  "reactions_kcal_mol": [
    {
      "product": "CO/C(C#N)=N\\C=O",
      "barrier": 59.1,
      "reaction_energy": 3.0,
      "error": 0.6,
      "type": "[1,5] shift of a group"
    },
    {
      "product": "N#C/C(O)=N/C1CO1",
      "barrier": 69.0,
      "reaction_energy": 12.5,
      "error": 2.1
    },
    {
      "product": "C=NC(=O)C#N.C=O",
      "barrier": 75.4,
      "reaction_energy": 24.8,
      "error": 0.6,
      "type": "loss of formaldehyde"
    },
    {
      "product": "O=C=NC=O.[C-]#[N+]C",
      "barrier": 79.4,
      "reaction_energy": 5.8,
      "error": 0.6
    }
  ]
}